Loss of ketene, calculated (gas phase, no zero-point energy; products apart; closed-shell steps only)

barrier, reaction energy in eV
CSOC(C)=O>>C=C=O.CSO  3.05 ± 0.02  1.59 ± 0.02
CC(=O)O/C=C/C=C=O>>C=C=O.O=C=CCC=O  2.99 ± 0.02  1.34 ± 0.02
C#CC(C)(CF)C(=C)O>>C=C=C(C)CF.C=C=O  2.09 ± 0.03  0.57 ± 0.03
CC(=O)O/C=C/C=C=O>>C=C=O.O=C=C/C=C/O  3.23 ± 0.02  1.64 ± 0.02
CC#CC(N)(OC)C(C)=O>>C=C=O.CC=C=C(N)OC  3.02 ± 0.03  1.22 ± 0.03
C#CC(Cl)C(=C)O>>C=C=CCl.C=C=O  2.19 ± 0.02  0.63 ± 0.02
C#COC1CS1>>C1=CS1.C=C=O  2.04 ± 0.02  0.61 ± 0.02
C#CC(C)(CF)C(=C)O>>C#CC(C)CF.C=C=O  4.03 ± 0.03  0.63 ± 0.03
CC(=O)N(C)/N=C\N>>C=C=O.CN/N=C\N  3.14 ± 0.03  1.70 ± 0.02